Isomers by computed energy, kcal/mol (gas phase, no zero-point energy; best shapes found; ±0.6 kcal/mol)

CCN(NC)C(=O)NC  0
CCN(N)C(=O)N(C)C  4
CCN1NC1(O)N(C)C  38

C/C(C#CC(=O)O)=N\O  0
CC(C#CC(=O)O)N=O  19
CC(=C=C=C(O)O)N=O  39
O=NC1CC1=C=C(O)O  60

N=C(Cl)C1=NCS1  0
C=NNC(Cl)=C=S  37
C=[N+]1NC(Cl)=C1[S-]  58
ClC1=C2SCN2N1  65
ClC1N[N+]2=C1S[CH-]2  83

N/C(O)=C1/CCCCOC1  0
C=CCOC/C(C)=C(\N)O  18
C=CCOC/C(C)=C(\[NH3+])[O-]  38